[R]CS(=O)(=O)Cl with hydrogen bromide: computed barriers against R (electronic energies, gas phase; reactants and products apart; lowest routes found; ±0.7 kcal/mol)

R = 2-oxopropyl: Br.CC(=O)CCS(=O)(=O)Cl → CC(=O)CCS(=O)(=O)Br.Cl

| R | barrier (kcal/mol) | reaction energy (kcal/mol) |
|---|---|---|
| trifluoromethyl | 43.9 | -2.0 |
| 2-furyl | 44.5 | -2.4 |
| mercapto | 45.6 | -2.4 |
| 2-oxopropyl | 46.5 | -2.2 |
| trimethylsilyl | 47.0 | -2.2 |
| methoxymethyl | 47.6 | -2.1 |
| fluoromethyl | 47.7 | -2.1 |
| H | 47.7 | -2.1 |
| oxiranyl | 47.9 | -2.4 |
| isopropenyl | 48.6 | -1.9 |
| chloro | 48.9 | -1.7 |
| methoxycarbonyl | 49.9 | -2.1 |
| cyanomethyl | 50.1 | -2.2 |